[R]C1=CC1 with hydroxyborane (addition): calculated barriers for 11 substituents R (gas phase, no zero-point energy; relative to separate molecules; lowest routes found)

R = 4-methylphenyl: BO.Cc1ccc(C2=CC2)cc1 → Cc1ccc([C@H]2C[C@@H]2BO)cc1

| R | barrier (kcal/mol) | reaction energy (kcal/mol) |
|---|---|---|
| amino | 2.6 ± 0.4 | -57.0 ± 0.4 |
| chloromethyl | 4.7 ± 0.5 | -63.8 ± 0.5 |
| hydroxymethyl | 5.3 ± 0.5 | -63.4 ± 0.5 |
| H | 5.5 ± 0.3 | -64.2 ± 0.3 |
| silyl | 6.2 ± 0.4 | -59.0 ± 0.4 |
| fluoro | 7.6 ± 0.4 | -67.2 ± 0.4 |
| trifluoromethyl | 8.0 ± 0.6 | -68.8 ± 0.6 |
| carbamoyl | 8.4 ± 0.6 | -65.8 ± 0.6 |
| carboxymethyl | 9.3 ± 0.6 | -62.5 ± 0.6 |
| 4-methylphenyl | 9.7 ± 0.8 | -58.5 ± 0.8 |
| carboxy | 10.5 ± 0.6 | -68.0 ± 0.6 |